Calculated reaction energies (gas phase, electronic energies; relative to separate molecules; closed-shell steps only; ±0.04 eV)

{"reactant": "C/C(=C\\Br)ON.CSc1cscn1", "reactions_ev": [{"product": "C=C(ON)[C@H](Br)[C@@H]1SC=N[C@H]1SC", "reaction_energy": -0.29, "type": "addition"}, {"product": "C=C(ON)[C@H](Br)[C@@]1(SC)CSC=N1", "reaction_energy": -0.36, "type": "addition"}, {"product": "CSC1(NO/C(C)=C/Br)CSC=N1", "reaction_energy": -0.14, "type": "addition"}, {"product": "CSC1=CSC(NO/C(C)=C/Br)N1", "reaction_energy": 0.11, "type": "addition"}]}